Calculated reactions, lowest barriers found (gas phase, no zero-point energy; closed-shell steps only)

Reactions of c1coc([C@@H]2O[C@H]2c2cccs2)c1

| product | barrier (kcal/mol) | reaction energy (kcal/mol) | kind |
|---|---|---|---|
| O=C(Cc1ccco1)c1cccs1 | 55.5 ± 2.2 | -26.0 ± 0.9 |  |
| O=C(Cc1cccs1)c1ccco1 | 56.5 ± 2.2 | -25.9 ± 0.9 |  |
| O=C(/C=C1\CC=CS1)c1ccco1 | 64.0 ± 0.9 | -13.4 ± 0.9 |  |
| O=C(/C=C1\CC=CO1)c1cccs1 | 70.7 ± 2.2 | -18.2 ± 0.9 |  |
| C1=C[C@@H]2O[C@@H](c3ccco3)C=C1S2 | 86.8 ± 0.9 | 56.8 ± 0.9 | [1,5] shift of a group |